Calculated relative energies of isomers, eV (electronic energies, gas phase; best shapes found; ±0.03 eV)

isomer,energy
CB(C)OCC/C=C\CCl,0.00
CBOCC(C)/C=C\CCl,0.41
C[BH-](C)[O+]1CC1/C=C\CCl,2.82

---

isomer,energy
OC1CC2=C(Br)CCN21,0.00
C#CC(C)(Br)N(C)C=O,0.16
C#CC(Br)(CC=O)NC,0.60
C=C=C(Br)CC(O)N=C,0.75
C#C[C@]1(Br)C[C@@H](O)N1C,0.96

---

isomer,energy
C=NC1C/C1=C\O,0.00
C=NCCC#CO,0.25
C=[NH+]CCC#C[O-],1.22

---

isomer,energy
C#CC(/C=N/C)CC#N,0.00
C#CC(C=C=N)/C=N/C,1.19
C=N[C@H]1C(=C)[C@H]1C=C=N,1.43